Easiest reactions found, calculated (electronic energies, gas phase; products apart; ±2 kJ/mol)

{"reactant": "C[Si](C)(C)CCO", "reactions_kj_mol": [{"product": "C=C.C[Si](C)(C)O", "reaction_energy": -47, "barrier": 181, "type": "loss of ethylene"}, {"product": "C=C[Si](C)(C)C.O", "reaction_energy": 50, "barrier": 275, "type": "loss of water"}, {"product": "C=O.C[Si](C)(C)C", "reaction_energy": 68, "barrier": 356, "type": "loss of formaldehyde"}, {"product": "C=CO.C[SiH](C)C", "reaction_energy": 116, "barrier": 363}, {"product": "C[Si](C)(C)CC=O.[H][H]", "reaction_energy": 86, "barrier": 369, "type": "loss of hydrogen"}, {"product": "C[Si](C)(C)/C=C\\O.[H][H]", "reaction_energy": 123, "barrier": 453, "type": "loss of hydrogen"}]}


{"reactant": "OCCC(O)Oc1ccccc1", "reactions_kj_mol": [{"product": "O=CCCO.Oc1ccccc1", "reaction_energy": 44, "barrier": 185}, {"product": "O=C1C=CC=CC1.O=CCCO", "reaction_energy": 123, "barrier": 195}, {"product": "O/C=C/CO.Oc1ccccc1", "reaction_energy": 85, "barrier": 267}, {"product": "C=CC(O)Oc1ccccc1.O", "reaction_energy": 59, "barrier": 285, "type": "loss of water"}, {"product": "O.OC/C=C/Oc1ccccc1", "reaction_energy": 85, "barrier": 291, "type": "loss of water"}, {"product": "OCCC1O[C@@H]2C=CC=C[C@H]2O1", "reaction_energy": 143, "barrier": 390}, {"product": "C=O.CC(O)Oc1ccccc1", "reaction_energy": 77, "barrier": 402, "type": "loss of formaldehyde"}, {"product": "OC[C@@H]1[C@@H]2C=CCC=C2O[C@@H]1O", "reaction_energy": 71, "barrier": 432}]}